Calculated barriers for different R in [R]CF with cyanomethanide (substitution at carbon) (gas phase, no zero-point energy; relative to the pair in contact; products in contact; lowest routes found; machine-learned potential, ±0.6 kcal/mol)

R = cyanomethyl: N#CCCF.[CH2-]C#N → N#CCCCC#N.[F-]

| R | barrier (kcal/mol) | reaction energy (kcal/mol) |
|---|---|---|
| nitro | 9.7 | -24.8 |
| ethynyl | 15.2 | -36.2 |
| 4-pyridyl | 15.6 | -34.8 |
| 4-fluorophenyl | 16.9 | -35.5 |
| 4-chlorophenyl | 18.1 | -27.1 |
| cyanomethyl | 19.4 | -27.4 |
| propargyl | 19.9 | -25.6 |